Lowest calculated barriers found (electronic energies, gas phase; products apart; machine-learned potential)

Reactions of O[C@@H]1[C@@H](Br)C12C=NN=C2

| product | reaction energy (kJ/mol) | barrier (kJ/mol) | kind |
|---|---|---|---|
| O[C@H]1C2=CN=N[C@@H]2[C@@H]1Br | +66 ± 3 | 109 ± 3 | [1,5] shift of a group |
| O=CC(Br)C1=CN=NC1 | -61 ± 3 | 121 ± 3 |  |

Reactions of C=C(N)CC#CCC

| product | reaction energy (kJ/mol) | barrier (kJ/mol) | kind |
|---|---|---|---|
| CC=C=C1CC1(C)N | +87 ± 2 | 221 ± 2 |  |
| CCC#CCC(C)=N | -19 ± 2 | 269 ± 2 | [1,3] hydrogen shift |
| C=C=CCC.C=C=N | +135 ± 2 | 277 ± 2 |  |
| CCC1=CC=C(N)C1 | -126 ± 2 | 304 ± 2 |  |
| [CH-]=C([NH3+])CC#CCC | +289 ± 2 | 316 ± 2 | [1,3] hydrogen shift |
| C=C(N)C1C=C1CC | +77 ± 2 | 317 ± 2 |  |

Reactions of CN1CC1(N=N)C(=O)NO

| product | reaction energy (kJ/mol) | barrier (kJ/mol) | kind |
|---|---|---|---|
| C[NH+]1C/C1=C(\[O-])NO.N#N | -51 ± 3 | 89 ± 3 | loss of nitrogen |
| C=NC/C(N=N)=C(\O)NO | -5 ± 3 | 176 ± 3 |  |
| C=NC/C(=N/N)C(=O)NO | -100 ± 3 | 208 ± 3 |  |

Reactions of CC1(O)O[SiH2]1

| product | reaction energy (kJ/mol) | barrier (kJ/mol) | kind |
|---|---|---|---|
| CC(=O)[SiH2]O | -140 ± 1 | 63 ± 2 |  |
| C=C(O)[SiH2]O | -109 ± 1 | 118 ± 2 |  |

Reactions of C=C/C(=C\N)C(C)(O)[SiH2]C

| product | reaction energy (kJ/mol) | barrier (kJ/mol) | kind |
|---|---|---|---|
| C/C=C(\C=N)C(C)(O)[SiH2]C | -12 ± 3 | 122 ± 3 | [1,5] hydrogen shift |
| C/C=C(/C=[NH2+])C(C)(O)[SiH-]C | +197 ± 9 | 228 ± 9 | [1,5] hydrogen shift |
| C/C=C(/C=N)C(C)(O)[SiH2]C | -11 ± 3 | 268 ± 3 | [1,5] hydrogen shift |
| C[SiH2][C@@]1(C)O[C@H](C)/C1=C\N | +32 ± 3 | 288 ± 3 |  |
| C[SiH2]C1(C)OCC/C1=C\N | -35 ± 3 | 311 ± 3 |  |

Reactions of C#CN=C=CC1(C)CO1

| product | reaction energy (kJ/mol) | barrier (kJ/mol) | kind |
|---|---|---|---|
| C#C/N=C1/C=C(C)OC1 | -195 ± 3 | 203 ± 3 | [1,3] shift of a group |
| C#CN=C=CC(=C)CO | -41 ± 3 | 234 ± 3 |  |
| C=C=NC#CC1(C)CO1 | -3 ± 3 | 297 ± 3 | [1,5] hydrogen shift |
| C#CCO/C(C)=C/C#N | -181 ± 3 | 323 ± 3 |  |

Reactions of C=CC(C)(O)CC#N

| product | reaction energy (kJ/mol) | barrier (kJ/mol) | kind |
|---|---|---|---|
| C=C=NC/C=C(/C)O | +105 ± 2 | 208 ± 2 | [3,3] sigmatropic shift |
| C=C=N.C=CC(C)=O | +151 ± 2 | 212 ± 2 |  |
| C=C=NC/C=C(\C)O | +119 ± 2 | 217 ± 2 | [3,3] sigmatropic shift |
| C=C/C(C)=C\C#N.O | +34 ± 2 | 267 ± 2 | loss of water |
| C=CC(=C)CC#N.O | +53 ± 2 | 295 ± 2 | loss of water |
| CC1=CCN=C(O)C1 | -55 ± 2 | 322 ± 2 |  |
| C=CC1(C)CC(=N)O1 | +50 ± 2 | 337 ± 2 |  |
| C=C=C(C)CC#N.O | +108 ± 2 | 350 ± 2 | loss of water |
| C.C=CC(=O)CC#N | +45 ± 2 | 374 ± 2 | loss of methane |

Reactions of C[C@@H]1[C@@H]2C=CC[C@H]12

| product | reaction energy (kJ/mol) | barrier (kJ/mol) | kind |
|---|---|---|---|
| C=CC1C=CCC1 | -19 ± 1 | 179 ± 1 |  |
| C=C/C=C\C=C/C | +18 ± 1 | 220 ± 8 |  |
| C=CC1CC=CC1 | -19 ± 1 | 273 ± 8 |  |